Easiest reactions found, calculated (electronic energies, gas phase; closed-shell steps only)

From C=C(C)C(O)/C=C\C

| product | barrier (eV) | reaction energy (eV) | kind |
|---|---|---|---|
| C=C1C[C@H](C)C[C@@H]1O | 2.88 ± 0.09 | -0.72 ± 0.01 |  |